Computed reactions, easiest found (gas phase, no zero-point energy; reactants and products apart; machine-learned potential, ±2 kJ/mol)

Start: CCOC(C)(Cl)SN
  C=C(OCC)SN.Cl   activation energy 124 kJ/mol   ΔE = 89 kJ/mol  (loss of hydrogen chloride)
  C=C.CC(O)(Cl)SN   activation energy 273 kJ/mol   ΔE = 69 kJ/mol  (loss of ethylene)
  CC(=O)Cl.CCSN   activation energy 290 kJ/mol   ΔE = -6 kJ/mol
  C=C(Cl)SN.CCO   activation energy 306 kJ/mol   ΔE = 96 kJ/mol  (loss of ethanol)
Start: CC(C)(O[SiH3])OCO
  CC(C)=O.OCO[SiH3]   activation energy 115 kJ/mol   ΔE = 33 kJ/mol  (loss of acetone)
  C=O.CC(C)(O)O[SiH3]   activation energy 196 kJ/mol   ΔE = 55 kJ/mol  (loss of formaldehyde)
  C=C(C)OCO.O[SiH3]   activation energy 220 kJ/mol   ΔE = 78 kJ/mol
  CC1(C)O[SiH2]C(O)O1.[H][H]   activation energy 314 kJ/mol   ΔE = 60 kJ/mol  (loss of hydrogen)
Start: CC(O)(Cl)OCF
  CC(=O)OCF.Cl   activation energy 111 kJ/mol   ΔE = -14 kJ/mol  (loss of hydrogen chloride)
  C=O.CC(=O)Cl.F   activation energy 151 kJ/mol   ΔE = 79 kJ/mol
  C=C(O)OCF.Cl   activation energy 172 kJ/mol   ΔE = 99 kJ/mol  (loss of hydrogen chloride)
  CC(=O)Cl.OCF   activation energy 197 kJ/mol   ΔE = 33 kJ/mol
  CC(=O)O.FCCl   activation energy 255 kJ/mol   ΔE = -9 kJ/mol  (loss of acetic acid)
Start: C1=CNOCC1.COC(O)CBr
  CO[C@H](CBr)O[C@@H]1CCCON1   activation energy 145 kJ/mol   ΔE = -71 kJ/mol  (addition)
  CO[C@H](O)[C@@H](Br)[C@@H]1CCONC1   activation energy 378 kJ/mol   ΔE = -83 kJ/mol  (addition)